Ring closure (ring of 5), calculated reaction energy (electronic energies, gas phase; closed-shell steps only; machine-learned potential, ±0.5 kcal/mol)

(reaction energy; kcal/mol)
CB/C(CC)=N/C(C)=O>>CCC1=NC(C)=[O+][BH-]1C  -28
C#CCC([O-])C(C)=O>>CC(=O)C1C[C-]=CO1  2
CC(=O)C([O-])c1ccco1>>CC(=O)[C@@H]1O[C@@H]2[CH-]C=C1O2  48
O=C(CO)C([O-])c1cccs1>>O=C(CO)[C@@H]1O[C@H]2[CH-]C=C1S2  56